Calculated reactions, lowest barriers found (gas phase, electronic energies; products apart; closed-shell steps only; from a machine-learned potential)

Reactant: O=C(Br)C1=NOCN1
Product: C=[NH+]/C(=N\[O-])C(=O)Br
Barrier: 41 ± 1 kcal/mol
Reaction energy: +23 ± 1 kcal/mol

Reactant: O=C(Br)C1=NOCN1
Product: O=C(Br)C1=N[OH+]C[N-]1
Barrier: 69 ± 1 kcal/mol
Reaction energy: +43 ± 1 kcal/mol

Reactant: O=C(Br)C1=NOCN1
Product: N=C(NC=O)C(=O)Br
Barrier: 70 ± 1 kcal/mol
Reaction energy: -46 ± 1 kcal/mol

Reactant: O=C(Br)C1=NOCN1
Product: C/N=C(\N=O)C(=O)Br
Barrier: 86 ± 1 kcal/mol
Reaction energy: +33 ± 2 kcal/mol

Reactant: C[C@@H](N)[C@H](C=O)OCF
Product: CC=N.O/C=C\OCF
Barrier: 39 ± 1 kcal/mol
Reaction energy: +30 ± 1 kcal/mol

Reactant: C[C@@H](N)[C@H](C=O)OCF
Product: C=CN.O/C=C\OCF
Barrier: 51 ± 1 kcal/mol
Reaction energy: +33 ± 1 kcal/mol

Reactant: C[C@@H](N)[C@H](C=O)OCF
Product: CC(N)/C=C/O.O=CF
Barrier: 58 ± 1 kcal/mol
Reaction energy: +5 ± 1 kcal/mol

Reactant: C[C@@H](N)[C@H](C=O)OCF
Product: C=O.C[C@@H](N)[C@@H](F)C=O
Barrier: 75 ± 1 kcal/mol
Reaction energy: +19 ± 1 kcal/mol

Reactant: C[C@@H](N)[C@H](C=O)OCF
Product: CC(N)C=C=O.OCF
Barrier: 86 ± 1 kcal/mol
Reaction energy: +17 ± 1 kcal/mol

Reactant: C[C@@H](N)[C@H](C=O)OCF
Product: C[C@H]1N[C@@H](O)[C@@H]1OCF
Barrier: 88 ± 1 kcal/mol
Reaction energy: +9 ± 1 kcal/mol

Reactant: COC(C)C(C)(C)OCO
Product: C=O.COC(C)C(C)(C)O
Barrier: 49 ± 1 kcal/mol
Reaction energy: +15 ± 1 kcal/mol

Reactant: COC(C)C(C)(C)OCO
Product: C=CC(C)(C)OCO.CO
Barrier: 74 ± 1 kcal/mol
Reaction energy: +22 ± 1 kcal/mol

Reactant: COC(C)C(C)(C)OCO
Product: COCOC(C)(C)C(C)O
Barrier: 79 ± 1 kcal/mol
Reaction energy: -1 ± 1 kcal/mol

Reactant: CC[C@@](C)(O)[C@@H](O)NO
Product: CCC(C)(O)C=O.NO
Barrier: 42 ± 1 kcal/mol
Reaction energy: +18 ± 1 kcal/mol

Reactant: CC[C@@](C)(O)[C@@H](O)NO
Product: CCC(C)(O)NC=O.O
Barrier: 57 ± 1 kcal/mol
Reaction energy: -42 ± 1 kcal/mol

Reactant: CC[C@@](C)(O)[C@@H](O)NO
Product: CCC(C)(O)C(N)=O.O
Barrier: 58 ± 1 kcal/mol
Reaction energy: -47 ± 1 kcal/mol

Reactant: CC[C@@](C)(O)[C@@H](O)NO
Product: CCC(C)(O)C(=N)O.O
Barrier: 66 ± 1 kcal/mol
Reaction energy: -34 ± 1 kcal/mol

Reactant: CC[C@@](C)(O)[C@@H](O)NO
Product: C=C(CC)C(O)NO.O
Barrier: 67 ± 1 kcal/mol
Reaction energy: +19 ± 1 kcal/mol